Loss of methane, calculated barrier and reaction energy (gas phase, no zero-point energy; products apart; closed-shell steps only)

barrier, reaction energy in kJ/mol
- C[BH2-][OH+]COC(C)=O → BOCOC(C)=O.C: 124 ± 2, -76 ± 2
- CC(C)(N)C1=C(N)C1 → C.C/C(N)=C1\CC1=N: 298 ± 3, 37 ± 2
- CC/C=C(/C)C(C)N → C.C/C=C\C(C)=C\N: 312 ± 9, 60 ± 2
- COC1=NC(C)OC1 → C.COc1cocn1: 322 ± 2, 58 ± 2
- CCC(Cl)(CN)OC → C.CCC(=O)C(N)Cl: 341 ± 2, -18 ± 2
- CCC(C)(P)C(C)(C)N → C.CCC(C)(P)C(C)=N: 343 ± 9, 39 ± 3
- CO/C(=C/N)C(C)O → C.CO/C(C=O)=C/N: 349 ± 2, 15 ± 2
- CC1(C)NCOC1(C)C → C.CC1=NCOC1(C)C: 351 ± 9, 33 ± 3
- C=C/C=C(/NC(C)=O)C(=O)F → C.C=C/C=C(/N=C=O)C(=O)F: 364 ± 3, 64 ± 3
- CC(C)(O)S → C.CC(=O)S: 366 ± 2, 15 ± 1
- CC(C)(O)C(C)(O)S → C.CC(C)(O)C(O)=S: 371 ± 9, 37 ± 2
- COCC1(C)CN(N)CC1=O → C.CC1(C=O)CN(N)CC1=O: 404 ± 9, 2 ± 3
- CO[C@@](C)(Cl)C[C@H](C)O → C.COC(C)(Cl)CC=O: 412 ± 3, 63 ± 3